Computed activation energies (electronic energies, gas phase; relative to separate molecules; closed-shell steps only)

reaction, barrier (kcal/mol)
CC1CSCON1>>CC(N)CSC=O  59 ± 2
CC1CSCON1>>CC(=N)CSCO  67 ± 2
CC1CSCON1>>CC1(N)CSCO1  76 ± 1
CC1CSCON1>>CC1(C)NOCS1  81 ± 1
CC1CSCON1>>CNC1CSCO1  82 ± 1
CCOBr.CP(S)CF>>CCOP(C)(S)(Br)CF  13 ± 1
CCOBr.CP(S)CF>>CC[O-].CP(CF)[SH+]Br  36 ± 2
C#CC1(F)CN1.C=C(Br)C(N)F>>N/C(F)=C(\Br)C/C=C/C1(F)CN1  35 ± 1
C#CC1(F)CN1.C=C(Br)C(N)F>>C=C(C/C(Br)=C(/N)F)C1(F)CN1  40 ± 1
NSC1=CC(F)OC(=O)O1>>NSC(=O)/C=C/F.O=C=O  30 ± 1
NSC1=CC(F)OC(=O)O1>>NSC(=O)/C=C\F.O=C=O  31 ± 1
NSC1=CC(F)OC(=O)O1>>NSC(=O)/C=C\OC(=O)F  46 ± 1
NSC1=CC(F)OC(=O)O1>>O=C1NS/C(=C/C(O)F)O1  71 ± 1
NSC1=CC(F)OC(=O)O1>>NSC(=O)/C=C(/F)OC=O  73 ± 1
NSC1=CC(F)OC(=O)O1>>N=[S+][C-]1CC(F)OC(=O)O1  79 ± 2
NC(O)(S)OCS>>NC(=O)OCS.S  21 ± 1
NC(O)(S)OCS>>[NH3+]C(O)([S-])OCS  29 ± 1
NC(O)(S)OCS>>N=C(O)OCS.S  29 ± 1
NC(O)(S)OCS>>NC(=O)S.OCS  33 ± 1
NC(O)(S)OCS>>NC(=S)OCS.O  35 ± 1
NC(O)(S)OCS>>N.O=C(S)OCS  36 ± 1
CC1=CC(C#N)N1>>CC(=N)/C=C\C#N  31 ± 1
CC1=CC(C#N)N1>>CC(=N)/C=C/C#N  34 ± 1
CC1=CC(C#N)N1>>C=C1C=CN1.[C-]#[NH+]  71 ± 1
CC1=CC(C#N)N1>>C#N.CC1=CC=N1  77 ± 1
CC1=CC(C#N)N1>>C#N.C=C1C=CN1  77 ± 1
CC1=CC(C#N)N1>>CC1=CC2C(=N)N12  88 ± 1
CC(C)C1(N=C=NO)CC1>>C=C/C(=N\C=N/O)C(C)C  54 ± 2
CC(C)C1(N=C=NO)CC1>>CC(C)=C1CC1.N#CNO  55 ± 1
CC(C)C1(N=C=NO)CC1>>C=CC(N=C=NO)C(C)C  64 ± 1
CC(C)C1(N=C=NO)CC1>>CCC(N=C=NO)=C(C)C  70 ± 2
CN1C[C@@H](CO[SiH3])[C@H](Br)C1>>Br.CN1C=CC(CO[SiH3])C1  52 ± 1
CN1C[C@@H](CO[SiH3])[C@H](Br)C1>>C[C@@H]1CN(C)C[C@H]1Br.O=[SiH2]  88 ± 1